Calculated relative energies of isomers, kcal/mol (gas phase, no zero-point energy; best shapes found; from a machine-learned potential, ±0.7 kcal/mol)

isomer,energy
CB1NC[C@H](SN)[C@@H]1C=O,0
C=C1SN[C@H](O)[C@H]1B(C)N,1
C=C(SN)C(C=O)B(C)N,6
C[B-](=[NH2+])C1=C(SN)COC1,6
CB(N)C(C=O)C(C)=S=N,20